Calculated reactions, lowest barriers found (gas phase, no zero-point energy; products apart; closed-shell steps only; machine-learned potential)

C/C(F)=C/C(C)C1[BH2-][NH+]1N
- CC(F)C1C(C)C2[BH2-][N+]21N: ΔE = +14 ± 3 kJ/mol, activation energy 350 ± 3 kJ/mol

C[C@@H]1NC[C@H](S)[C@@H](S)O1
- C[C@@H](O)NC[C@H](S)C=S: ΔE = +59 ± 3 kJ/mol, activation energy 164 ± 3 kJ/mol
- C/C=N/C[C@H](S)[C@H](O)S: ΔE = +31 ± 3 kJ/mol, activation energy 218 ± 3 kJ/mol
- C/C=N\C[C@H](S)[C@H](O)S: ΔE = +52 ± 3 kJ/mol, activation energy 227 ± 3 kJ/mol
- CC(NCCS)OC=S: ΔE = +33 ± 3 kJ/mol, activation energy 348 ± 3 kJ/mol

C=C=C1CNC(C)O1
- C=CC(=O)C/N=C/C: ΔE = -73 ± 2 kJ/mol, activation energy 183 ± 2 kJ/mol
- C=C=C(O)C/N=C\C: ΔE = +39 ± 2 kJ/mol, activation energy 193 ± 2 kJ/mol
- C=C=C(O)C/N=C/C: ΔE = +28 ± 2 kJ/mol, activation energy 197 ± 2 kJ/mol
- C=C=C(CN)OC=C: ΔE = +76 ± 2 kJ/mol, activation energy 323 ± 2 kJ/mol

O=C1CSC[C@@H](O)[C@@H]1Cl
- O=CCSC/C(O)=C\Cl: ΔE = +96 ± 3 kJ/mol, activation energy 169 ± 3 kJ/mol
- Cl.O=C1C=C(O)CSC1: ΔE = +38 ± 3 kJ/mol, activation energy 274 ± 3 kJ/mol  (loss of hydrogen chloride)
- O/C=C/SC/C(O)=C\Cl: ΔE = +128 ± 3 kJ/mol, activation energy 276 ± 3 kJ/mol
- CC(=O)C(Cl)C(=O)CS: ΔE = +36 ± 3 kJ/mol, activation energy 337 ± 3 kJ/mol
- O=CCSCC(=O)CCl: ΔE = +67 ± 3 kJ/mol, activation energy 386 ± 3 kJ/mol
- CSCC(=O)C(Cl)C=O: ΔE = +57 ± 3 kJ/mol, activation energy 398 ± 3 kJ/mol

CCCC/C(C)=C(/C)O
- CCCCC(C)C(C)=O: ΔE = -45 ± 2 kJ/mol, activation energy 263 ± 2 kJ/mol  ([1,3] hydrogen shift)
- C=C(C)C(C)O.C=CC: ΔE = +113 ± 2 kJ/mol, activation energy 268 ± 2 kJ/mol  (loss of propene)
- C=C(C)C(C)=O.CCC: ΔE = +38 ± 2 kJ/mol, activation energy 276 ± 2 kJ/mol
- C.CCCCC(C)=C=O: ΔE = +67 ± 2 kJ/mol, activation energy 381 ± 2 kJ/mol  (loss of methane)

CC=C=C(S)N(C)OC
- CC=C=C([S-])[NH+](C)OC: ΔE = +65 ± 3 kJ/mol, activation energy 113 ± 3 kJ/mol  ([1,3] hydrogen shift)
- C/C=C/C(=S)N(C)OC: ΔE = -124 ± 3 kJ/mol, activation energy 145 ± 3 kJ/mol  ([1,3] hydrogen shift)
- C/C=C(OC)\C(S)=N\C: ΔE = -223 ± 3 kJ/mol, activation energy 192 ± 9 kJ/mol  ([1,3] shift of a group)
- CCC1=C(N(C)OC)S1: ΔE = +51 ± 3 kJ/mol, activation energy 203 ± 3 kJ/mol
- C=NOC.CCC#CS: ΔE = +45 ± 3 kJ/mol, activation energy 212 ± 3 kJ/mol